Calculated reactions, lowest barriers found (gas phase, electronic energies; reactants and products apart; from a machine-learned potential)

reaction, barrier, reaction energy (kJ/mol)
C=CC(S)CS.S/N=C1\CO1 >> C=C[C@H](S)CS[C@]1(NS)CO1  168 ± 3  -92 ± 3
CCC(F)(NC)N(C)O >> CC/C(=N\C)[NH+](C)[O-].F  202 ± 3  126 ± 3
CCC(F)(NC)N(C)O >> C=NC(F)(CC)NC.O  271 ± 3  -93 ± 3
CN1CCC1(C)CC=O >> C=C1CCN1C.C=CO  197 ± 3  124 ± 3
CN1CCC1(C)CC=O >> C/N=C(\C)CC=O.C=C  272 ± 9  58 ± 3
CN1CCC1(C)CC=O >> CNCC/C(C)=C\C=O  331 ± 3  -29 ± 3
CN1CCC1(C)CC=O >> C[NH+]1C[CH-]C1(C)CC=O  337 ± 3  269 ± 3
CN1CCC1(C)CC=O >> CN1[C@H]2C[C@]1(C)C[C@H]2O  340 ± 3  2 ± 3
C=C(N)N=C(C)C >> CC1(C)CC(N)=N1  148 ± 2  -8 ± 2
C=C(N)N=C(C)C >> C=C(C)/N=C(\C)N  150 ± 2  -24 ± 2
C=C(N)N=C(C)C >> CC1CCC(N)=N1  312 ± 9  -89 ± 2